Lowest calculated barriers found (electronic energies, gas phase; relative to separate molecules; products apart, ions in contact; closed-shell steps only; from a machine-learned potential)

Reactions of C=C(S)CCC.CSCC(N)F
  CCC[C@](C)(S)N[C@@H](F)CSC   barrier 261 ± 4 kJ/mol, ΔE -61 ± 4 kJ/mol
  CCC[C@](N)(S)C[C@@H](F)CSC   barrier 408 ± 4 kJ/mol, ΔE -63 ± 4 kJ/mol

Reactions of OC1=CCOC1Br
  Br.Oc1ccoc1   barrier 123 ± 2 kJ/mol, ΔE 34 ± 2 kJ/mol
  C=CC(O)(Br)C=O   barrier 182 ± 2 kJ/mol, ΔE 5 ± 2 kJ/mol

Reactions of CC1=C(O)ON1O.O=C(Br)C1CS1
  C[C@]1([C@@](O)(Br)[C@@H]2CS2)C(=O)ON1O   barrier 28 ± 4 kJ/mol, ΔE -171 ± 4 kJ/mol
  C=C1N(O)O[C@]1(O)O[C@H](Br)[C@@H]1CS1   barrier 140 ± 4 kJ/mol, ΔE -30 ± 4 kJ/mol

Reactions of NC=C=COO
  C#CC=N.OO   barrier 202 ± 2 kJ/mol, ΔE 69 ± 2 kJ/mol
  C#CC(N)OO   barrier 218 ± 2 kJ/mol, ΔE -3 ± 2 kJ/mol

Reactions of FCC12C[PH]1=N2.N#C/N=C1\CO1
  N#CN(C1CO1)P12=NC1(CF)C2   barrier 164 ± 4 kJ/mol, ΔE -132 ± 4 kJ/mol
  N#C/N=C\COP12=NC1(CF)C2   barrier 183 ± 4 kJ/mol, ΔE -221 ± 4 kJ/mol
  N#C/N=C(\CO)P12=NC1(CF)C2   barrier 221 ± 4 kJ/mol, ΔE -188 ± 4 kJ/mol

Reactions of Cc1nc(F)c(O)o1.O=C1NCON1
  CC1=N[C@](F)([C@]2(O)NCON2)C(=O)O1   barrier 62 ± 4 kJ/mol, ΔE -83 ± 4 kJ/mol

Reactions of CNC(C)C(=O)S/N=C/F
  CNC(C)C(O)=S.N#CF   barrier 293 ± 3 kJ/mol, ΔE 84 ± 3 kJ/mol
  CN/C(C)=C(/O)S/N=C/F   barrier 309 ± 3 kJ/mol, ΔE 56 ± 3 kJ/mol

Reactions of FOC1COC1.OC/C=C\NO
  OCC(F)/C=[NH+]/O.[O-]C1COC1   barrier 52 ± 4 kJ/mol, ΔE -54 ± 9 kJ/mol

Reactions of FC1=C[C@H]2S[C@@H]12.N[SiH2]NCO
  N[Si@H](NCO)[C@H]1C(F)=C[C@H]1S   barrier 148 ± 9 kJ/mol, ΔE -190 ± 3 kJ/mol
  N[SiH2]NCO[C@]1(F)C[C@H]2S[C@H]21   barrier 165 ± 3 kJ/mol, ΔE -166 ± 3 kJ/mol

Reactions of CC(=O)/C=C/C(=O)OCN
  C=N.CC(=O)/C=C/C(=O)O   barrier 115 ± 3 kJ/mol, ΔE 81 ± 3 kJ/mol
  CC(=O)CC=C=O.NC=O   barrier 282 ± 3 kJ/mol, ΔE 65 ± 3 kJ/mol
  C=C(O)/C=C/C(=O)OCN   barrier 302 ± 3 kJ/mol, ΔE 35 ± 3 kJ/mol

Reactions of O=C(/C=C/CF)OCB(O)O
  OB1COC(O)(/C=C/CF)O1   barrier 210 ± 3 kJ/mol, ΔE 64 ± 3 kJ/mol
  C=[O+][C-](/C=C/CF)OB(O)O   barrier 214 ± 3 kJ/mol, ΔE 180 ± 3 kJ/mol
  O=C(/C=C/CF)OB(O)CO   barrier 278 ± 3 kJ/mol, ΔE 33 ± 3 kJ/mol
  O=C1CC(CF)OB(O)CO1   barrier 315 ± 3 kJ/mol, ΔE -3 ± 3 kJ/mol
  OB(O)COC(O)=C=CCF   barrier 338 ± 3 kJ/mol, ΔE 174 ± 3 kJ/mol
  O=C1O[C@H]1[C@H](CF)CB(O)O   barrier 352 ± 3 kJ/mol, ΔE 78 ± 3 kJ/mol

Reactions of C=COC=O.FC1C=NCO1
  O=COCC[C@H]1N=CO[C@@H]1F   barrier 126 ± 3 kJ/mol, ΔE -157 ± 3 kJ/mol
  C[C@H](OC=O)[C@H]1N=CO[C@@H]1F   barrier 127 ± 3 kJ/mol, ΔE -166 ± 3 kJ/mol
  C[C@H](OC=O)[C@H]1N=CO[C@H]1F   barrier 175 ± 3 kJ/mol, ΔE -157 ± 3 kJ/mol
  C=COCO[C@H]1N=CO[C@@H]1F   barrier 188 ± 3 kJ/mol, ΔE -17 ± 3 kJ/mol
  C=CO[C@H](O)[C@@H]1N=CO[C@H]1F   barrier 193 ± 3 kJ/mol, ΔE -73 ± 3 kJ/mol
  O=CCN1CO[C@H](F)[C@H]1C=O   barrier 232 ± 9 kJ/mol, ΔE -37 ± 3 kJ/mol
  O=CO[C@H](CF)[C@H]1C=NCO1   barrier 290 ± 3 kJ/mol, ΔE -92 ± 3 kJ/mol
  C[C@H](OC=O)[C@@H]1N=C[C@@H](F)O1   barrier 339 ± 3 kJ/mol, ΔE -138 ± 3 kJ/mol